Loss of propene, calculated reaction energy and barrier (gas phase, electronic energies; products apart; closed-shell steps only; from a machine-learned potential, ±0.5 kcal/mol)

reaction energy, barrier in kcal/mol
- CC(C)C#CC(C)C(C)C → C=CC.CC=C=CC(C)C: 26.6, 61.1
- CCC(C)=C=CC(C)C → C#CC(C)CC.C=CC: 28.6, 61.8
- C=CCC(O)(O)C(C)C → C=CC.CC(C)=C(O)O: 25.5, 67.2
- CCCSC(C)(C)Cl → C=CC.CC(C)(S)Cl: 23.7, 69.9
- CCCOC(C)/C(N)=C\N → C=CC.CC(O)/C(N)=C\N: 16.3, 74.6
- CCN(C(=N)NC)C(C)C → C=CC.CCNC(=N)NC: 17.0, 76.3